Easiest calculated reactions found for CS(=O)(=O)C=O, by partner (electronic energies, gas phase; reactants and products apart; closed-shell steps only; ±0.6 kcal/mol)

barrier and reaction energy in kcal/mol
formaldehyde oxide → CS(=O)OCOOC=O   -4.3   -60.3
nitrone → CN(COS(C)=O)OC=O   12.1   -28.1
hydrogen sulfide → CS(=O)O.O=CS   20.2   -6.2
formonitrile oxide → CS(=O)O/C=N\OC=O   22.5   -35.9
hydrogen cyanide → CS(=O)O/C=N\C=O   29.8   -11.9
methyl vinyl ether → COCCC(=O)S(C)(=O)=O   34.1   -28.7
furan → CS(=O)O.O=Cc1ccoc1   42.9   -7.8
methanol → C[SH](=O)=O.O=CCO   63.8   -3.1
1,3-butadiene → C=CC1CO1.CS(=O)C=O   89.4   +25.8